Loss of hydrogen chloride: 8 computed examples (electronic energies, gas phase; products apart; closed-shell steps only; machine-learned potential, ±2 kJ/mol)

(barrier, reaction energy; kJ/mol)
COP(C)C(C)Cl>>C=CP(C)OC.Cl  227  +83
O=C1CC1=C=C(Cl)Br>>Cl.O=C1C=C1C#CBr  261  +47
O=C1C=C(S)C1C(O)(O)Cl>>Cl.O=C(O)C1C(=O)C=C1S  120  -5
C=C=C1[C@@H](P)[C@]1(C)Cl>>C#CC1=C(C)C1P.Cl  259  +120
CC[C@@H](C)C[C@@H](CCl)[C@@H](C)Cl>>C=C(C[C@H](C)CC)[C@@H](C)Cl.Cl  265  +79
C=C=C(CCl)CBr>>C#CC(=C)CBr.Cl  226  +79
CC#CC(C)(Cl)CCl>>C=C(C#CC)CCl.Cl  213  +68
CC(CCl)NN>>CC/C=N/N.Cl  252  +31